Calculated reactions, lowest barriers found (gas phase, electronic energies; products apart; closed-shell steps only; from a machine-learned potential)

reactant: O=C1SCC(S)(Cl)S1
product: Cl.O=C1SCC(=S)S1
reaction energy: 5.3 ± 0.6 kcal/mol
barrier: 34.4 ± 0.6 kcal/mol

reactant: O=C1SCC(S)(Cl)S1
product: Cl.O=c1scc(S)s1
reaction energy: 7.7 ± 0.6 kcal/mol
barrier: 40.3 ± 0.6 kcal/mol

reactant: O=C1SCC(S)(Cl)S1
product: O=C1SC[C-](S)[S+]1Cl
reaction energy: 30.4 ± 0.6 kcal/mol
barrier: 40.9 ± 0.6 kcal/mol

reactant: O=C1SCC(S)(Cl)S1
product: O=C(S)SCC(=S)Cl
reaction energy: 11.9 ± 0.6 kcal/mol
barrier: 48.3 ± 0.6 kcal/mol

reactant: O=C1SCC(S)(Cl)S1
product: OC(=S)SCC(=S)Cl
reaction energy: 18.5 ± 0.6 kcal/mol
barrier: 58.3 ± 0.6 kcal/mol

reactant: O=C1SCC(S)(Cl)S1
product: O=c1scc(Cl)s1.S
reaction energy: 13.2 ± 0.6 kcal/mol
barrier: 64.6 ± 2.1 kcal/mol

reactant: O=C1SCC(S)(Cl)S1
product: SC1(Cl)CSS1.[C-]#[O+]
reaction energy: 26.4 ± 0.6 kcal/mol
barrier: 72.0 ± 2.1 kcal/mol

reactant: O=C1SCC(S)(Cl)S1
product: CSC(=O)SC(=S)Cl
reaction energy: 15.4 ± 0.6 kcal/mol
barrier: 87.1 ± 0.6 kcal/mol

* * *

reactant: CCC(C)(CC)C(=O)CP
product: CCC(C)(CC)C1(O)CP1
reaction energy: 14.9 ± 0.7 kcal/mol
barrier: 48.5 ± 0.7 kcal/mol

reactant: CCC(C)(CC)C(=O)CP
product: CCC(C)(CC)/C(O)=C/P
reaction energy: 7.0 ± 0.7 kcal/mol
barrier: 63.3 ± 0.7 kcal/mol

reactant: CCC(C)(CC)C(=O)CP
product: C/C=C(\C)CC.O=CCP
reaction energy: 26.6 ± 0.7 kcal/mol
barrier: 80.2 ± 0.7 kcal/mol

reactant: CCC(C)(CC)C(=O)CP
product: CCC(C)(CC)C1CPO1
reaction energy: 6.8 ± 0.7 kcal/mol
barrier: 81.1 ± 0.8 kcal/mol

reactant: CCC(C)(CC)C(=O)CP
product: CCC(C)CC.O=C=CP
reaction energy: 24.9 ± 0.7 kcal/mol
barrier: 89.4 ± 0.7 kcal/mol

* * *

reactant: CC1CC=NCN1C#N
product: C/C=N\C#N.C=CN=C
reaction energy: 38.4 ± 0.6 kcal/mol
barrier: 57.1 ± 0.7 kcal/mol

reactant: CC1CC=NCN1C#N
product: C=N[C@@H]1C[C@@H](C)N=C=N1
reaction energy: 42.9 ± 0.6 kcal/mol
barrier: 58.9 ± 0.7 kcal/mol

reactant: CC1CC=NCN1C#N
product: C=N[C@@H]1C[C@H](C)N=C=N1
reaction energy: 38.0 ± 0.7 kcal/mol
barrier: 59.5 ± 0.7 kcal/mol

reactant: CC1CC=NCN1C#N
product: C=CC/C=N\CN=C=N
reaction energy: 26.8 ± 0.6 kcal/mol
barrier: 61.4 ± 0.7 kcal/mol

reactant: CC1CC=NCN1C#N
product: C/C=C/C=N\CN=C=N
reaction energy: 20.0 ± 0.6 kcal/mol
barrier: 65.1 ± 0.6 kcal/mol

reactant: CC1CC=NCN1C#N
product: C/C=C\C=N/CN=C=N
reaction energy: 21.9 ± 0.6 kcal/mol
barrier: 68.4 ± 0.7 kcal/mol

reactant: CC1CC=NCN1C#N
product: C/C=C/C=N\CNC#N
reaction energy: 15.7 ± 0.7 kcal/mol
barrier: 71.7 ± 0.6 kcal/mol